Easiest computed reactions found for CP(C)CBr, by partner (gas phase, no zero-point energy; reactants and products apart; closed-shell steps only)

barrier and reaction energy in eV
vinyl alcohol → C=COP(C)C.CBr   3.20 ± 0.03   -0.27 ± 0.02
formic acid → C.CP(CBr)OC=O   2.94 ± 0.02   -0.27 ± 0.02
nitrone → C=NC.CP(C)(=O)CBr   1.61 ± 0.03   -2.79 ± 0.03
hydrogen sulfide → C.CP(S)CBr   3.27 ± 0.02   -0.48 ± 0.02
hydrogen chloride → C.CP(Cl)CBr   2.56 ± 0.02   -0.53 ± 0.02
phosphaethene → C=[PH](Br)CP(C)C   2.50 ± 0.09   -0.82 ± 0.02
hydrogen fluoride → CBr.CP(C)F   2.97 ± 0.02   -0.50 ± 0.02
N,N-dimethylvinylamine → CN(C)C(Br)CCP(C)C   2.22 ± 0.03   -1.15 ± 0.03
hydroxyborane → CP(CBr)CBO.[H][H]   1.89 ± 0.02   0.00 ± 0.02